Calculated reaction path (electronic energies, gas phase; ±0.02 eV)

C=C(C)C(P)=C=S → CC1=C(P)C(=S)C1 (ring closure (ring of 4))

14
reactant, positions in Å
C 0.01 0.62 -1.80
C -0.15 -0.09 -0.68
C -0.90 -1.39 -0.66
C 0.41 0.37 0.61
P -0.28 -0.20 2.22
C 1.45 1.17 0.69
S 2.70 2.09 0.81
H -0.37 0.26 -2.74
H 0.53 1.57 -1.79
H -1.22 -1.65 -1.67
H -1.78 -1.34 -0.03
H -0.28 -2.20 -0.27
H -1.08 0.93 2.53
H 0.80 0.21 3.03

14
transition state, 1.22 eV above the reactant
C 0.15 0.74 -1.53
C -0.30 -0.16 -0.54
C -0.81 -1.54 -0.76
C 0.10 0.39 0.70
P -0.44 0.02 2.39
C 1.17 1.12 0.23
S 2.63 1.71 0.40
H 0.48 0.39 -2.50
H -0.16 1.78 -1.48
H -1.09 -1.70 -1.80
H -1.69 -1.71 -0.13
H -0.06 -2.28 -0.47
H -0.94 1.30 2.72
H 0.81 0.25 3.01

14
product, -0.10 eV relative to the reactant
C 0.67 0.52 -1.33
C -0.25 -0.32 -0.44
C -1.21 -1.39 -0.78
C 0.14 0.28 0.72
P -0.34 0.04 2.45
C 1.09 1.16 0.01
S 2.14 2.30 0.44
H 1.46 -0.02 -1.84
H 0.17 1.20 -2.02
H -1.98 -1.00 -1.45
H -1.69 -1.79 0.11
H -0.70 -2.20 -1.31
H -0.63 1.40 2.71
H 0.96 0.14 2.98

Bond lengths, start to saddle to product (Å; atoms in order): C1-C6 2.93, 2.06, 1.54


C=CN(CC=S)C(C)O → C=CSC/C=N/C(C)O ([3,3] sigmatropic shift)

20
reactant, positions in Å
C -2.07 -1.41 -0.86
C -1.63 -0.41 -0.08
N -0.32 -0.18 0.31
C 0.70 -0.96 -0.34
C 0.83 -0.71 -1.83
S 1.55 -1.73 -2.85
C 0.01 1.13 0.79
C 1.07 1.12 1.88
O 0.43 1.93 -0.32
H -3.13 -1.51 -1.03
H -1.41 -2.13 -1.32
H -2.34 0.29 0.34
H 0.52 -2.02 -0.17
H 1.67 -0.72 0.11
H 0.42 0.24 -2.17
H -0.91 1.54 1.20
H 2.02 0.73 1.51
H 1.24 2.13 2.23
H 0.74 0.51 2.72
H 0.84 2.73 0.01

20
transition state, 1.25 eV above the reactant
C -1.40 -1.73 -1.18
C -1.37 -0.49 -0.49
N -0.30 -0.22 0.25
C 1.21 -0.84 -0.37
C 1.15 -0.60 -1.76
S -0.04 -1.47 -2.62
C -0.21 1.13 0.78
C 0.42 1.12 2.16
O 0.54 1.93 -0.13
H -2.31 -1.94 -1.73
H -1.04 -2.59 -0.63
H -2.01 0.33 -0.83
H 1.15 -1.87 -0.04
H 1.93 -0.26 0.19
H 1.35 0.40 -2.11
H -1.23 1.52 0.85
H 1.43 0.71 2.12
H 0.47 2.13 2.56
H -0.18 0.51 2.84
H 0.67 2.79 0.28

20
product, -0.36 eV relative to the reactant
C -0.93 -1.34 -1.50
C -1.07 -0.07 -0.73
N -0.97 -0.07 0.53
C 1.95 -1.46 -0.45
C 1.83 -1.34 -1.77
S 0.38 -1.25 -2.74
C -1.09 1.17 1.26
C 0.20 1.40 2.03
O -1.37 2.25 0.39
H -1.83 -1.54 -2.08
H -0.75 -2.18 -0.82
H -1.25 0.84 -1.30
H 1.11 -1.49 0.22
H 2.94 -1.53 -0.02
H 2.71 -1.29 -2.40
H -1.92 1.04 1.96
H 1.03 1.50 1.32
H 0.13 2.30 2.63
H 0.40 0.55 2.68
H -1.29 3.07 0.89

Bond lengths, start to saddle to product (Å; atoms in order): N3-C4 1.44, 1.75, 3.39; C1-S6 4.14, 2.00, 1.80